Lowest calculated barriers found (gas phase, electronic energies; reactants and products apart; machine-learned potential)

CCC(C)(Cl)CCN=N

| product | barrier (kcal/mol) | reaction energy (kcal/mol) |
|---|---|---|
| C=C(CC)CCN=N.Cl | 51.7 ± 0.7 | 20.7 ± 0.6 |
| CC/C(C)=C\CN=N.Cl | 52.3 ± 0.6 | 20.1 ± 0.6 |
| CCC(C)(Cl)CC=[N+]=[N-].[H][H] | 56.2 ± 0.6 | 28.9 ± 0.6 |
| CCC(C)(Cl)C/C=N/N | 63.8 ± 0.6 | -6.5 ± 0.6 |

CC#C/C(=C\N)CBr

| product | barrier (kcal/mol) | reaction energy (kcal/mol) |
|---|---|---|
| C=C(C#CC)C(N)Br | 26.9 ± 0.6 | 4.0 ± 0.6 |
| CC=C=C(C=N)CBr | 45.0 ± 0.6 | 3.7 ± 0.6 |
| C=C=C=C(CN)CBr | 82.6 ± 0.6 | 20.1 ± 0.6 |

C=C(C)C(N)=O.C=C(C)P(C)Cl

| product | barrier (kcal/mol) | reaction energy (kcal/mol) |
|---|---|---|
| CC1=C(N)OCC(C)(P(C)Cl)C1 | 33.5 ± 0.8 | -12.0 ± 0.8 |
| C=C(C)C(=N)OCC(C)P(C)Cl | 39.5 ± 0.8 | -1.6 ± 0.8 |
| C=C(C)C(=O)NCC(C)P(C)Cl | 58.5 ± 0.8 | -19.1 ± 0.8 |

CC#CC1=CCON1

| product | barrier (kcal/mol) | reaction energy (kcal/mol) |
|---|---|---|
| C=C/C(C#CC)=[NH+]\[O-] | 30.3 ± 0.6 | -1.0 ± 0.6 |
| CC#CC(=N)CC=O | 40.7 ± 2.1 | -39.7 ± 0.6 |

C=C(C)NCl

| product | barrier (kcal/mol) | reaction energy (kcal/mol) |
|---|---|---|
| CC(=N)CCl | 40.2 ± 2.1 | -30.3 ± 0.3 |
| CC(C)=NCl | 50.5 ± 0.3 | -12.7 ± 0.4 |

CC1(O)C(Cl)=C1Br

| product | barrier (kcal/mol) | reaction energy (kcal/mol) |
|---|---|---|
| C/C(O)=C(\Br)[C]Cl | 21.0 ± 0.5 | 1.5 ± 0.5 |
| C/C(O)=C(\Cl)[C]Br | 21.2 ± 0.5 | 2.6 ± 0.5 |
| CC(O)(Br)C#CCl | 33.8 ± 0.5 | -10.0 ± 0.5 |
| CC1=C(Br)C1(O)Cl | 56.7 ± 0.5 | -6.2 ± 0.5 |